Calculated reaction energies (gas phase, electronic energies; products apart; from a machine-learned potential, ±0.6 kcal/mol)

reactant: COCC[CH2:2]/C=N\C=[CH2:1]
product: COCC/[CH:2]=C/N=C\[CH3:1]
bonds: broken C2-H3; formed C1-H3
reaction energy: -1.8 kcal/mol

reactant: COCC[CH2:3]/[CH:2]=N\C=[CH2:1]
product: COCC[CH:3]1[CH2:1]C=N[CH2:2]1
bonds: broken C3-H4; formed C1-C3, C2-H4
reaction energy: -18.3 kcal/mol

reactant: C=C/N=[CH:1]\[CH2:2][CH2:3]COC
product: C=CN=[CH2:1].COC[CH:3]=[CH2:2]
bonds: broken C1-C2, C3-H4; formed C1-H4
reaction energy: 26.6 kcal/mol